Calculated reactions, lowest barriers found (gas phase, electronic energies; reactants and products apart; closed-shell steps only; machine-learned potential)

Reactant: C=C1NCNC(O)O1
Product: CC(=O)NCNC=O
Reaction energy: -161 ± 2 kJ/mol
Barrier: 112 ± 2 kJ/mol

Reactant: C=C1NCNC(O)O1
Product: C=C(O)NCNC=O
Reaction energy: -52 ± 2 kJ/mol
Barrier: 135 ± 2 kJ/mol

Reactant: C=C1NCNC(O)O1
Product: CC(=O)NC/N=C/O
Reaction energy: -104 ± 2 kJ/mol
Barrier: 161 ± 2 kJ/mol

Reactant: C=C1NCNC(O)O1
Product: C=C(NCN)OC=O
Reaction energy: -10 ± 2 kJ/mol
Barrier: 168 ± 2 kJ/mol

Reactant: C=C1NCNC(O)O1
Product: C=NC(O)OC(C)=N
Reaction energy: -16 ± 2 kJ/mol
Barrier: 233 ± 2 kJ/mol

---

Reactant: FB(F)F.O=C(CC(F)F)OO
Product: OOC(F)(CC(F)F)OB(F)F
Reaction energy: 37 ± 4 kJ/mol
Barrier: 104 ± 4 kJ/mol

Reactant: FB(F)F.O=C(CC(F)F)OO
Product: F.FC(F)CC1=[O+][B-](F)(F)OO1
Reaction energy: 26 ± 4 kJ/mol
Barrier: 164 ± 4 kJ/mol

Reactant: FB(F)F.O=C(CC(F)F)OO
Product: O=C=CC(F)F.O[OH+][B-](F)(F)F
Reaction energy: 138 ± 4 kJ/mol
Barrier: 268 ± 4 kJ/mol

---

Reactant: COC(C)(Cl)N(C)C(C)C
Product: C=C(OC)N(C)C(C)C.Cl
Reaction energy: 78 ± 3 kJ/mol
Barrier: 69 ± 3 kJ/mol

Reactant: COC(C)(Cl)N(C)C(C)C
Product: CC(=O)Cl.CC(C)N(C)C
Reaction energy: 12 ± 3 kJ/mol
Barrier: 280 ± 3 kJ/mol

Reactant: COC(C)(Cl)N(C)C(C)C
Product: C=CC.CNC(C)(Cl)OC
Reaction energy: 76 ± 3 kJ/mol
Barrier: 306 ± 3 kJ/mol

Reactant: COC(C)(Cl)N(C)C(C)C
Product: C=C(Cl)OC.CNC(C)C
Reaction energy: 114 ± 3 kJ/mol
Barrier: 322 ± 3 kJ/mol

Reactant: COC(C)(Cl)N(C)C(C)C
Product: CCl.CO/C(C)=N/C(C)C
Reaction energy: 23 ± 3 kJ/mol
Barrier: 354 ± 3 kJ/mol

---

Reactant: COc1ccc(C(C)C=O)cc1
Product: COC1=CC/C(=C(/C)C=O)C=C1
Reaction energy: 105 ± 2 kJ/mol
Barrier: 366 ± 2 kJ/mol

Reactant: COc1ccc(C(C)C=O)cc1
Product: C=O.CC(C=O)c1ccccc1
Reaction energy: 55 ± 2 kJ/mol
Barrier: 457 ± 2 kJ/mol

Reactant: COc1ccc(C(C)C=O)cc1
Product: COC1=C=CC(C(C)C=O)=CC1
Reaction energy: 321 ± 2 kJ/mol
Barrier: 468 ± 2 kJ/mol

---

Reactant: C=C/C=C/OC.O=C(CCF)OO
Product: C=C[C@@H]1O[C@H]1OC.O=C(O)CCF
Reaction energy: -199 ± 4 kJ/mol
Barrier: 75 ± 4 kJ/mol

Reactant: C=C/C=C/OC.O=C(CCF)OO
Product: CO/C=C/C(C)O/C(=C\CF)OO
Reaction energy: 61 ± 4 kJ/mol
Barrier: 173 ± 4 kJ/mol

Reactant: C=C/C=C/OC.O=C(CCF)OO
Product: C=C=C[C@@H](OC)[C@](O)(CCF)OO
Reaction energy: 68 ± 4 kJ/mol
Barrier: 261 ± 4 kJ/mol

---

Reactant: CC(C=O)c1ccc(C#N)cc1
Product: C/C=C1/C=CC(C#N)=CC1.[C-]#[O+]
Reaction energy: 122 ± 4 kJ/mol
Barrier: 255 ± 4 kJ/mol

Reactant: CC(C=O)c1ccc(C#N)cc1
Product: C[C@]1(C=O)[C@@H]2C=C(C#N)C=C[C@@H]21
Reaction energy: 128 ± 4 kJ/mol
Barrier: 291 ± 9 kJ/mol

Reactant: CC(C=O)c1ccc(C#N)cc1
Product: C/C(=C/O)c1ccc(C#N)cc1
Reaction energy: 19 ± 4 kJ/mol
Barrier: 302 ± 4 kJ/mol

Reactant: CC(C=O)c1ccc(C#N)cc1
Product: C[C@@H]1C(=O)[C@]12C=C[C@H](C#N)C=C2
Reaction energy: 233 ± 4 kJ/mol
Barrier: 431 ± 4 kJ/mol

---

Reactant: O=C(CCCO)OO
Product: OOC1(O)CCCO1
Reaction energy: 21 ± 1 kJ/mol
Barrier: 178 ± 1 kJ/mol

Reactant: O=C(CCCO)OO
Product: O=C1CCCO1.OO
Reaction energy: 43 ± 1 kJ/mol
Barrier: 190 ± 1 kJ/mol

Reactant: O=C(CCCO)OO
Product: O=CCCC(O)OO
Reaction energy: 60 ± 1 kJ/mol
Barrier: 240 ± 1 kJ/mol

Reactant: O=C(CCCO)OO
Product: C=CCC(=O)OO.O
Reaction energy: 57 ± 1 kJ/mol
Barrier: 303 ± 1 kJ/mol

Reactant: O=C(CCCO)OO
Product: C=O.CCC(=O)OO
Reaction energy: 79 ± 1 kJ/mol
Barrier: 401 ± 2 kJ/mol

---

Reactant: C[C@@]12CC[C@@H](C[SiH2]1)C2
Product: CC1=CCC(C[SiH3])C1
Reaction energy: 60 ± 2 kJ/mol
Barrier: 313 ± 9 kJ/mol

Reactant: C[C@@]12CC[C@@H](C[SiH2]1)C2
Product: C=C1CCC(C)C[SiH2]1
Reaction energy: 33 ± 2 kJ/mol
Barrier: 365 ± 9 kJ/mol

Reactant: C[C@@]12CC[C@@H](C[SiH2]1)C2
Product: CCC1(C)CC=C[SiH2]1
Reaction energy: 50 ± 2 kJ/mol
Barrier: 435 ± 2 kJ/mol

---

Reactant: C[C@@H]1O[C@]12CC=CC=N2
Product: CC(O)c1ccccn1
Reaction energy: -178 ± 3 kJ/mol
Barrier: 169 ± 3 kJ/mol

Reactant: C[C@@H]1O[C@]12CC=CC=N2
Product: C[C@@H]1O[C@]12C=CC=CN2
Reaction energy: -23 ± 3 kJ/mol
Barrier: 206 ± 3 kJ/mol

Reactant: C[C@@H]1O[C@]12CC=CC=N2
Product: C=CC1(O)CC=CC=N1
Reaction energy: -38 ± 3 kJ/mol
Barrier: 260 ± 3 kJ/mol

---

Reactant: CCNNCCC(F)F
Product: CCN.N=CCC(F)F
Reaction energy: -28 ± 3 kJ/mol
Barrier: 287 ± 3 kJ/mol

Reactant: CCNNCCC(F)F
Product: CCNNC/C=C/F.F
Reaction energy: 96 ± 3 kJ/mol
Barrier: 295 ± 3 kJ/mol

Reactant: CCNNCCC(F)F
Product: C=NNCC.CC(F)F
Reaction energy: 49 ± 3 kJ/mol
Barrier: 367 ± 9 kJ/mol

Reactant: CCNNCCC(F)F
Product: C.C=NNCCC(F)F
Reaction energy: 41 ± 3 kJ/mol
Barrier: 370 ± 9 kJ/mol

---

Reactant: C=CC(=C)OC.NCCC(=O)OO
Product: C=CC1(OC)CO1.NCCC(=O)O
Reaction energy: -195 ± 4 kJ/mol
Barrier: 69 ± 4 kJ/mol

Reactant: C=CC(=C)OC.NCCC(=O)OO
Product: C=C=C(COC(CCN)OO)OC
Reaction energy: 124 ± 4 kJ/mol
Barrier: 336 ± 4 kJ/mol

---

Reactant: C/C(N)=N/CS.O=C1CCC1=S
Product: CC(N)(NCS)SC1=CCC1=O
Reaction energy: -43 ± 4 kJ/mol
Barrier: 66 ± 4 kJ/mol

Reactant: C/C(N)=N/CS.O=C1CCC1=S
Product: C/C(N)=N/CSC(=S)CCC=O
Reaction energy: -130 ± 4 kJ/mol
Barrier: 186 ± 4 kJ/mol